Easiest reactions found, calculated (electronic energies, gas phase; relative to the pair in contact; products in contact; ±0.5 kcal/mol)

Reactions of CC(Cl)[N+](=O)[O-].[Br-]
1. CC(Br)[N+](=O)[O-].[Cl-]; energy change 6.5 kcal/mol; activation energy 21.7 kcal/mol  (substitution at carbon)
2. CC(Cl)Br.O=N[O-]; energy change 19.5 kcal/mol; activation energy 34.3 kcal/mol  (substitution at carbon)
3. C=C[N+](=O)[O-].Cl.[Br-]; energy change 2.8 kcal/mol; activation energy 35.5 kcal/mol  (loss of hydrogen chloride)
4. C/C(Cl)=[N+](/[O-])O.[Br-]; energy change 7.4 kcal/mol; activation energy 36.7 kcal/mol  (hydrogen shift, carried by another molecule)
5. CC(Cl)N=O.[O-]Br; energy change 57.9 kcal/mol; activation energy 64.4 kcal/mol  (substitution at oxygen)


Reactions of CC(=O)CCCCl.[F-]
1. C/C([O-])=C/CCCl.F; energy change 0.5 kcal/mol; activation energy 3.3 kcal/mol  (hydrogen transfer between molecules)
2. C=C([O-])CCCCl.F; energy change 2.3 kcal/mol; activation energy 4.6 kcal/mol  (hydrogen transfer between molecules)
3. CC(=O)CCCF.[Cl-]; energy change -19.5 kcal/mol; activation energy 12.5 kcal/mol  (substitution at carbon)
4. C=CCC(C)=O.F.[Cl-]; energy change -26.9 kcal/mol; activation energy 25.2 kcal/mol  (loss of chloride)


Reactions of CSC(C)Cl.[Br-]
1. CSC(C)Br.[Cl-]; energy change 5.7 kcal/mol; activation energy 19.6 kcal/mol  (substitution at carbon)
2. CBr.CC([S-])Cl; energy change 28.0 kcal/mol; activation energy 36.1 kcal/mol  (substitution at carbon)
3. CC(Cl)Br.C[S-]; energy change 41.0 kcal/mol; activation energy 51.6 kcal/mol  (substitution at carbon)
4. CC1CS1.Cl.[Br-]; energy change -0.5 kcal/mol; activation energy 55.8 kcal/mol  (loss of hydrogen chloride)
5. C=CCl.CS.[Br-]; energy change 19.6 kcal/mol; activation energy 65.0 kcal/mol  (loss of methanethiol)


Reactions of NCCCl.[F-]
1. NCCF.[Cl-]; energy change -17.1 kcal/mol; activation energy 12.9 kcal/mol  (substitution at carbon)
2. C=CN.F.[Cl-]; energy change -23.2 kcal/mol; activation energy 14.3 kcal/mol  (loss of chloride)
3. C=N.CCl.[F-]; energy change 19.2 kcal/mol; activation energy 56.8 kcal/mol  (loss of chloromethane)